Calculated reactions, lowest barriers found (electronic energies, gas phase; products apart; closed-shell steps only)

# C/N=C(\CCO)C(C)=O
  C=C(NC)C(C)=O.C=O   barrier 46.1 ± 0.6 kcal/mol, reaction energy 18.8 ± 0.6 kcal/mol  (loss of formaldehyde)
  C=C/C(=N\C)C(C)=O.O   barrier 57.2 ± 0.6 kcal/mol, reaction energy 13.8 ± 0.6 kcal/mol  (loss of water)
  C=C(O)/C(CCO)=N/C   barrier 72.9 ± 0.6 kcal/mol, reaction energy 7.6 ± 0.6 kcal/mol  ([1,3] hydrogen shift)
  C.C/N=C1\CCOC1=O   barrier 78.3 ± 0.6 kcal/mol, reaction energy 0.7 ± 0.6 kcal/mol  (loss of methane)
  C/N=C(\C)C(C)=O.C=O   barrier 88.1 ± 2.1 kcal/mol, reaction energy 18.6 ± 0.6 kcal/mol  (loss of formaldehyde)
  C/N=C\CCO.C=C=O   barrier 89.1 ± 0.6 kcal/mol, reaction energy 33.9 ± 0.6 kcal/mol  (loss of ketene)

* * *

# C=c1[nH]/c(=C(\C)N)nc1N
  CC(=[NH2+])c1nc([NH-])c(C)[nH]1   barrier 47.7 ± 0.8 kcal/mol, reaction energy 15.1 ± 0.7 kcal/mol  ([1,4] hydrogen shift)
  C=c1[nH]/c(=C(\C)N)[nH]c1=N   barrier 58.7 ± 0.7 kcal/mol, reaction energy 7.7 ± 0.7 kcal/mol  ([1,3] hydrogen shift)
  C=c1[n-]/c(=C(\C)N)[nH]c1=[NH2+]   barrier 93.0 ± 0.7 kcal/mol, reaction energy 24.3 ± 0.7 kcal/mol  (hydrogen shift)
  CC(=N)[C@]12N=C(N)[C@@]1(C)N2   barrier 102.1 ± 0.7 kcal/mol, reaction energy 47.7 ± 0.7 kcal/mol

* * *

# CC[C@H]1O[C@H](OC)N=C1CO
  CCC(=O)C(CO)/N=C\OC   barrier 59.9 ± 0.8 kcal/mol, reaction energy 3.5 ± 0.8 kcal/mol
  CCC1OC=N/C1=C\O.CO   barrier 74.8 ± 0.8 kcal/mol, reaction energy 13.3 ± 0.8 kcal/mol  (loss of methanol)
  CC/C(O)=C(CO)/N=C\OC   barrier 77.2 ± 0.8 kcal/mol, reaction energy 9.0 ± 0.8 kcal/mol
  CC[C@H]1O[C@H](OC)N/C1=C/O   barrier 79.4 ± 0.8 kcal/mol, reaction energy 8.2 ± 0.8 kcal/mol  ([1,3] hydrogen shift)
  CC.COc1nc(CO)co1   barrier 79.5 ± 0.8 kcal/mol, reaction energy 7.3 ± 0.8 kcal/mol  (loss of ethane)
  CCC1OC(OC)=[NH+][C-]1CO   barrier 85.2 ± 0.8 kcal/mol, reaction energy 50.8 ± 0.8 kcal/mol  ([1,2] hydrogen shift)
  CC/C=C(\CO)N1OC1OC   barrier 92.0 ± 2.1 kcal/mol, reaction energy 64.6 ± 0.8 kcal/mol  ([1,3] shift of a group)

* * *

# BC(=C)C(=C=CF)OC#N
  BC(=C)C#CC(F)N=C=O   barrier 18.3 ± 0.7 kcal/mol, reaction energy -29.5 ± 0.7 kcal/mol  ([3,3] sigmatropic shift)
  C=C1BN=COC1=C=CF   barrier 34.5 ± 0.7 kcal/mol, reaction energy -42.4 ± 0.7 kcal/mol
  B/C(C)=C(/C#CF)OC#N   barrier 49.8 ± 0.7 kcal/mol, reaction energy 13.7 ± 0.7 kcal/mol  ([1,5] hydrogen shift)
  N#COC(/C=C\F)=C1/BC1   barrier 53.5 ± 2.1 kcal/mol, reaction energy -1.9 ± 0.7 kcal/mol